Lowest calculated barriers found (gas phase, electronic energies; products apart; closed-shell steps only)

**NC1CN2OSN12**

| product | barrier (kcal/mol) | reaction energy (kcal/mol) | kind |
|---|---|---|---|
| NC1CN=[N+]1S[O-] | 12.3 ± 2.1 | -48.2 ± 0.5 | ring opening |
| NC1C[N-]O[S+]=N1 | 13.9 ± 0.5 | -24.1 ± 2.1 | ring opening |

---

**CC#COCC(N)F**

| product | barrier (kcal/mol) | reaction energy (kcal/mol) | kind |
|---|---|---|---|
| C=C(N)F.CC=C=O | 42.0 ± 0.6 | -13.5 ± 0.6 |  |
| CC#COCC=N.F | 45.3 ± 0.6 | 17.1 ± 0.6 | loss of hydrogen fluoride |
| CC#CO/C=C/N.F | 52.5 ± 0.6 | 19.8 ± 0.6 | loss of hydrogen fluoride |
| C[C@@H]1[C]OC[C@@H](F)N1 | 70.0 ± 2.1 | 12.4 ± 0.6 |  |

---

**C[C@@H]1C=CC[C@@](Cl)(Br)O1**

| product | barrier (kcal/mol) | reaction energy (kcal/mol) | kind |
|---|---|---|---|
| Br.CC1C=CC=C(Cl)O1 | 30.1 ± 0.7 | 15.9 ± 0.7 | loss of hydrogen bromide |
| CC1C=CC=C(Br)O1.Cl | 37.6 ± 0.7 | 15.1 ± 0.6 | loss of hydrogen chloride |
| C=C/C=C/C.O=C(Cl)Br | 43.1 ± 0.7 | 19.9 ± 0.6 | retro-[4+2] cycloaddition |
| C/C=C/C(Cl)CC(=O)Br | 44.4 ± 0.7 | -6.0 ± 0.6 |  |
| C=C/C=C\CC(O)(Cl)Br | 61.3 ± 0.6 | 11.0 ± 0.6 |  |
| C[C@@H]1C=C[C@@](Cl)(CBr)O1 | 69.6 ± 0.7 | -3.0 ± 0.6 |  |
| CC(O)/C=C\C=C(\Cl)Br | 80.0 ± 0.6 | 15.4 ± 0.6 |  |

---

**BrC1=NC=CCO1**

| product | barrier (kcal/mol) | reaction energy (kcal/mol) | kind |
|---|---|---|---|
| C=C/C=N\C(=O)Br | 25.4 ± 0.5 | -6.1 ± 0.5 | ring opening |
| BrC1N=CC=CO1 | 51.1 ± 0.5 | -3.4 ± 0.5 | [1,5] hydrogen shift |
| Br[C@@]12N[C@@H]1C=CO2 | 67.7 ± 0.5 | 19.6 ± 0.5 |  |
| Br[C@@]12N=CC[C@@H]1O2 | 74.5 ± 0.5 | 12.6 ± 0.5 |  |

---

**CCN(C)/C=C\Cl**

| product | barrier (kcal/mol) | reaction energy (kcal/mol) | kind |
|---|---|---|---|
| C/N=C/CCl.C=C | 56.0 ± 0.5 | 16.1 ± 0.5 | loss of ethylene |
| C/N=C\CCl.C=C | 64.1 ± 0.5 | 20.7 ± 0.5 | loss of ethylene |

---

**CC(=O)C1CC=NSC1=C=O**

| product | barrier (kcal/mol) | reaction energy (kcal/mol) | kind |
|---|---|---|---|
| CC1=C2CC=NSC2C(=O)O1 | 40.1 ± 0.8 | -19.4 ± 0.8 |  |
| C=C1O[C@@H]2C[C@H]1C(=C=O)SN2 | 64.2 ± 0.8 | 9.4 ± 0.8 |  |
| C/C([O-])=C1/CCN=[S+]C1=C=O | 71.3 ± 2.1 | 36.0 ± 2.2 | hydrogen shift |
| CC(=O)/C=C\C=N/SC=C=O | 75.6 ± 0.8 | 17.8 ± 0.8 |  |